Easiest reactions found, calculated (gas phase, electronic energies; closed-shell steps only)

Cc1cccnc1N=[N+]=[N-]
- C=C1C=CC=N/C1=N/N=N: barrier 279 ± 3 kJ/mol, energy change 189 ± 3 kJ/mol  (hydrogen shift)
- C[C@]12C3=NC=C[C@H]1N=NN32: barrier 407 ± 3 kJ/mol, energy change 327 ± 3 kJ/mol

C=CCc1ncccc1CF
- C=C/C=C1\NC=CC=C1CF: barrier 269 ± 3 kJ/mol, energy change 60 ± 3 kJ/mol  (hydrogen shift)
- C=C/C=C1\N=CC=CC1CF: barrier 366 ± 4 kJ/mol, energy change 100 ± 3 kJ/mol  ([1,3] hydrogen shift)

COP(=O)(OC)Oc1ncccc1[N+](=O)[O-]
- COP(=O)(OC)O/[N+]([O-])=C1/C=CC=NC1=O: barrier 183 ± 5 kJ/mol, energy change 106 ± 5 kJ/mol  ([1,5] shift of a group)
- COP(=O)(OC)Oc1ncccc1ON=O: barrier 259 ± 5 kJ/mol, energy change -9 ± 5 kJ/mol  ([1,2] shift of a group)

Oc1cccnc1Cl
- O=C1CC=CN=C1Cl: barrier 340 ± 2 kJ/mol, energy change 102 ± 2 kJ/mol  (hydrogen shift)
- O=C1C=CCN=C1Cl: barrier 458 ± 2 kJ/mol, energy change 89 ± 2 kJ/mol  ([1,5] hydrogen shift)